Computed reactions, easiest found (gas phase, electronic energies; products apart; machine-learned potential, ±3 kJ/mol)

**C=CC(C)(C)SC(=C)C**
  CC(=S)CCC=C(C)C   activation energy 94 kJ/mol, reaction energy -29 kJ/mol  ([3,3] sigmatropic shift)
  C=C1CC(C)C(C)(C)S1   activation energy 180 kJ/mol, reaction energy -99 kJ/mol
  C=CC(=C)C.CC(C)=S   activation energy 182 kJ/mol, reaction energy 57 kJ/mol
  C=C=C(C)C.CC(C)=S   activation energy 235 kJ/mol, reaction energy 113 kJ/mol